Calculated reaction path (electronic energies, gas phase; ±0.02 eV)

O=[N+]([O-])/C=C/C([O-])F → O=CC(F)C=[N+]([O-])[O-] ([1,2] shift of a group)

11
reactant, positions in Å
C 0.38 -0.16 0.36
C -0.42 0.03 -0.68
N -0.84 -1.07 -1.53
O -0.43 -2.20 -1.31
O -1.61 -0.79 -2.45
C 0.78 1.03 1.22
O 0.30 2.16 0.93
H 0.75 -1.14 0.61
H -0.82 0.98 -0.97
H 1.87 0.97 1.45
F 0.27 0.43 2.60

11
transition state, 0.17 eV above the reactant
C 0.38 0.38 -0.01
C -0.70 -0.43 -0.14
N -0.93 -1.16 -1.32
O -0.17 -1.03 -2.29
O -1.92 -1.90 -1.36
C 0.48 1.32 1.13
O -0.33 1.40 2.03
H 0.95 0.61 -0.90
H -1.41 -0.65 0.65
H 1.36 1.97 1.11
F 1.87 -0.35 0.82

11
product, -0.10 eV relative to the reactant
C 0.53 0.46 -0.09
C -0.35 -0.67 0.03
N -0.83 -1.31 -1.07
O -0.56 -0.89 -2.23
O -1.56 -2.32 -0.91
C 0.25 1.42 1.03
O -0.03 2.59 0.91
H 0.47 0.93 -1.06
H -0.58 -1.15 0.97
H 0.30 0.95 2.04
F 1.95 0.14 0.10

Changing bonds at start, saddle and product (Å; atoms numbered as listed): C6–F11 1.59, 2.20, 2.32; C1–F11 2.32, 1.85, 1.47


C/C(C#CCCl)=C/F → C=C=C(Cl)/C(C)=C\F ([1,3] shift of a group)

14
reactant, positions in Å
C -0.43 2.14 0.34
C -0.08 0.78 0.89
C 0.12 -0.29 -0.02
C 0.28 -1.18 -0.83
C 0.45 -2.26 -1.77
Cl -0.98 -2.46 -2.83
C 0.02 0.60 2.21
F 0.34 -0.59 2.73
H 0.37 2.50 -0.31
H -1.34 2.08 -0.26
H -0.59 2.85 1.14
H 1.30 -2.08 -2.43
H 0.59 -3.21 -1.26
H -0.12 1.37 2.95

14
transition state, 2.45 eV above the reactant
C -0.52 1.93 0.09
C -0.09 0.67 0.78
C 0.42 -0.39 0.01
C 1.03 -1.30 -0.58
C 1.00 -2.25 -1.53
Cl -1.45 -1.06 -1.76
C -0.21 0.52 2.11
F 0.15 -0.59 2.73
H 0.30 2.37 -0.46
H -1.32 1.70 -0.62
H -0.89 2.66 0.82
H 1.29 -2.02 -2.54
H 0.78 -3.28 -1.28
H -0.57 1.29 2.78

14
product, 0.10 eV relative to the reactant
C -0.80 1.98 -0.02
C -0.41 0.60 0.40
C -0.40 -0.48 -0.60
C 0.54 -1.38 -0.73
C 1.49 -2.27 -0.85
Cl -1.77 -0.52 -1.69
C -0.07 0.36 1.67
F 0.27 -0.85 2.12
H -0.15 2.33 -0.82
H -1.82 2.00 -0.40
H -0.72 2.67 0.81
H 2.34 -2.10 -1.50
H 1.45 -3.20 -0.29
H -0.04 1.12 2.44

Bond lengths, start to saddle to product (Å; atoms in order): C5–Cl6 1.79, 2.74, 3.79; C3–Cl6 3.71, 2.66, 1.75